Calculated reactions and barriers (gas phase, electronic energies; products apart)

CC[N:1]1[CH:2]=[C:3]1[Cl:4] → CC[N:1]=[C:3]=[CH:2][Cl:4] (rearrangement): broken N1-C2, C3-Cl4; formed C2-Cl4; activation energy 15.5 ± 2.0 kcal/mol   reaction energy -48.2 ± 0.4 kcal/mol

ClC1=[CH:4][N:3]1[CH2:2][CH3:1] → ClC1=[N:3][CH2:4]1.[CH2:1]=[CH2:2] (loss of ethylene): broken C1-H5, C2-N3; formed C4-H5; activation energy 28.9 ± 0.4 kcal/mol   reaction energy -12.4 ± 0.4 kcal/mol

Cl[C:4]1=C[N:3]1[CH2:2][CH3:1] → Cl[CH:4]1C=[N:3]1.[CH2:1]=[CH2:2] (loss of ethylene): broken C1-H5, C2-N3; formed C4-H5; activation energy 33.0 ± 0.4 kcal/mol   reaction energy -13.1 ± 0.5 kcal/mol